Computed reactions and barriers (gas phase, electronic energies; relative to the pair in contact; products in contact; ±0.5 kcal/mol)

C[O-:2].N=CCc1ccc(Cl)c[cH:1]1 → C[OH:2].N=CCc1ccc(Cl)c[c-:1]1 (hydrogen transfer between molecules): broken C1-H3; formed H3-O2; ΔE +7 kcal/mol; barrier 8 kcal/mol

* * *

C[CH2:1]C=N.C[O-:2] → C/[CH:1]=C/[NH-].C[OH:2] (hydrogen transfer between molecules): broken C1-H3; formed H3-O2; ΔE -5 kcal/mol; barrier 7 kcal/mol

CC[CH:1]=[NH:2].[CH3:3][O-:4] → CC[CH:1]([NH:2][CH3:3])[O-:4] (two become one): broken C3-O4; formed C1-O4, N2-C3; ΔE -14 kcal/mol; barrier 57 kcal/mol